Calculated reactions, lowest barriers found (gas phase, electronic energies; reactants and products apart; ±0.5 kcal/mol)

C=C(C)c1ccncc1.Cl
* C=C(C)C1=CC(Cl)NC=C1, barrier 10.4 kcal/mol; reaction energy 5.5 kcal/mol  (addition)
* CC(C)(Cl)c1ccncc1, barrier 33.2 kcal/mol; reaction energy -17.3 kcal/mol  (addition)
* CC(C)=C1C=CN=CC1Cl, barrier 34.6 kcal/mol; reaction energy 11.9 kcal/mol  (addition)
* C/C(CCl)=C1\C=CN=CC1, barrier 40.2 kcal/mol; reaction energy 13.3 kcal/mol  (addition)
* CC(CCl)c1ccncc1, barrier 43.2 kcal/mol; reaction energy -15.6 kcal/mol  (addition)
C/C=C/C(F)(F)F.Cl
* CC(Cl)C=C(F)F.F, barrier 37.2 kcal/mol; reaction energy 11.6 kcal/mol
* CC(Cl)CC(F)(F)F, barrier 40.4 kcal/mol; reaction energy -19.6 kcal/mol  (addition)
* CCC(Cl)C(F)(F)F, barrier 50.1 kcal/mol; reaction energy -16.4 kcal/mol  (addition)
C/C=C\C(F)F.Cl
* CC(Cl)CC(F)F, barrier 37.9 kcal/mol; reaction energy -22.6 kcal/mol  (addition)
* C/C=C\C(F)Cl.F, barrier 40.6 kcal/mol; reaction energy 1.2 kcal/mol
* CCC(Cl)C(F)F, barrier 44.5 kcal/mol; reaction energy -19.5 kcal/mol  (addition)
C=C(C)C(=O)O.Cl
* CC(CCl)=C(O)O, barrier 18.6 kcal/mol; reaction energy 7.5 kcal/mol  (addition)
* C=C(C)C(O)(O)Cl, barrier 23.4 kcal/mol; reaction energy 8.0 kcal/mol  (addition)
* C=C(C)C(=O)Cl.O, barrier 33.0 kcal/mol; reaction energy 9.0 kcal/mol
* CC(C)(Cl)C(=O)O, barrier 41.1 kcal/mol; reaction energy -15.8 kcal/mol  (addition)
* CC(CCl)C(=O)O, barrier 44.6 kcal/mol; reaction energy -15.7 kcal/mol  (addition)